Calculated reactions (gas phase, no zero-point energy; ±0.6 kcal/mol)

reactant: CN1CCC/[C:1]1=[CH:2]\[SH:3]
product: CN1CCC[C:1]12[CH2:2][S:3]2
bonds: broken S3-H4; formed C1-S3, C2-H4
barrier: 38.8 kcal/mol

reactant: CN1CCC/[C:1]1=C\[SH:2]
product: CN1CCC[CH:1]1C=[S:2]
bonds: broken S2-H3; formed C1-H3
barrier: 65.3 kcal/mol

reactant: CCC1(Cl)COC[PH:1]/[C:2]1=[N:3]\[OH:4]
product: CCC(Cl)(COC[PH:1][OH:4])[C:2]#[N:3]
bonds: broken P1-C2, N3-O4; formed P1-O4
barrier: 51.7 kcal/mol

reactant: CCC1(Cl)C[O:1][CH2:2][PH:3]/C1=N\O
product: CCC(Cl)(C[OH:1])/C(=N/O)[P:3]=[CH2:2]
bonds: broken O1-C2, P3-H4; formed O1-H4
barrier: 53.6 kcal/mol

reactant: CC[C:1]1([Cl:2])COCP/C1=N\[OH:3]
product: CC[C:1]1=C(N=[O:3])PCOC1.[ClH:2]
bonds: broken C1-Cl2, O3-H4; formed Cl2-H4
barrier: 57.2 kcal/mol

reactant: CCC1(Cl)COC[PH:1]/[C:2]1=N\[OH:3]
product: CCC(Cl)(COC[PH2:1])[C:2]#[N+][O-:3]
bonds: broken P1-C2, O3-H4; formed P1-H4
barrier: 60.9 kcal/mol

reactant: CCC1(Cl)CO[CH2:1][PH:2]/C1=N\[OH:3]
product: CCC(Cl)(CO[CH3:1])C(N=[O:3])=[PH:2]
bonds: broken C1-P2, O3-H4; formed C1-H4
barrier: 84.1 kcal/mol

reactant: CC1(N)CC2=C1[O:2][O:1]2
product: CC1(N)CC(=[O:1])C1=[O:2]
bonds: broken O1-O2
barrier: 2.9 kcal/mol

reactant: N[CH:1]1C(=O)[N:2]1CO
product: [NH2+]=[CH:1]/C([O-])=[N:2]/CO
bonds: broken C1-N2
barrier: 3.1 kcal/mol

reactant: N[CH:1]1C(=O)[N:2]1CO
product: [NH2+]=[CH:1]/C([O-])=[N:2]\CO
bonds: broken C1-N2
barrier: 9.8 kcal/mol

reactant: NC1C(=[O:1])[N:2]1[CH2:3][OH:4]
product: NC1C([OH:1])=[N:2]1.[CH2:3]=[O:4]
bonds: broken N2-C3, O4-H5; formed O1-H5
barrier: 33.2 kcal/mol

reactant: N[CH:1]1[C:2](=O)[N:3]1CO
product: N/[CH:1]=[N:3]\CO.[O+]#[C-:2]
bonds: broken C1-C2, C2-N3
barrier: 35.7 kcal/mol

reactant: N[CH:1]1[C:2](=O)[N:3]1CO
product: N/[C:1]([CH:2]=O)=[N:3]\CO
bonds: broken C1-H4, C2-N3; formed C2-H4
barrier: 56.2 kcal/mol